Computed reactions, easiest found (gas phase, electronic energies; relative to separate molecules; products apart, ions in contact; closed-shell steps only; machine-learned potential)

CC1(C)CCCNC1

| product | barrier (kcal/mol) | reaction energy (kcal/mol) | kind |
|---|---|---|---|
| C=CCC(C)(C)CN | 76 ± 1 | +16 ± 1 |  |
| C=NCCCC(C)C | 85 ± 2 | +18 ± 1 |  |
| C=NCC(C)(C)CC | 110 ± 1 | +18 ± 1 |  |
| C=C(C)CNCCC | 117 ± 1 | +21 ± 1 |  |
| CC1CC(C)(C)CN1 | 125 ± 1 | +2 ± 1 |  |

---

C=C=C1CCN1.Cc1cnc[nH]1

| product | barrier (kcal/mol) | reaction energy (kcal/mol) | kind |
|---|---|---|---|
| C=C(C1=NCC1)C1NC=C(C)N1 | 25 ± 1 | -14 ± 1 | addition |

---

CCC#CC(C#N)N(C)N

| product | barrier (kcal/mol) | reaction energy (kcal/mol) | kind |
|---|---|---|---|
| CCC=C=CC#N.CN=N | 40 ± 1 | +10 ± 1 |  |
| CCC#CC=C=N.CN=N | 45 ± 1 | +33 ± 1 |  |
| C=NN.CCC=C=CC#N | 50 ± 1 | +8 ± 1 |  |
| CCC#C/C(C#N)=N/C.N | 53 ± 1 | -11 ± 1 | loss of ammonia |
| CCC#C/C(C#N)=N\C.N | 53 ± 1 | -12 ± 1 | loss of ammonia |
| C=NN.CCC#CC=C=N | 59 ± 1 | +31 ± 1 |  |
| CCC#C[C-](C#N)[NH+](C)N | 65 ± 1 | +29 ± 1 | [1,2] hydrogen shift |
| CCC1=CC(C#N)N(C)N1 | 83 ± 1 | -30 ± 1 |  |

---

C[C@H](CCF)[C@]1(C)CO1

| product | barrier (kcal/mol) | reaction energy (kcal/mol) | kind |
|---|---|---|---|
| C[C@@H](C=O)[C@H](C)CCF | 60 ± 2 | -17 ± 1 |  |
| C=C(CO)C(C)CCF | 60 ± 1 | -5 ± 1 |  |
| C/C(CO)=C(/C)CCF | 64 ± 1 | -7 ± 1 |  |

---

C/C=N/C1=CCCC1

| product | barrier (kcal/mol) | reaction energy (kcal/mol) | kind |
|---|---|---|---|
| C[C@H]1N=C2CCC[C@@H]21 | 43 ± 1 | +17 ± 1 | ring closure (ring of 4) |
| C=CN=C1CCCC1 | 62 ± 1 | +1 ± 1 | [1,5] hydrogen shift |
| C=CC1(/N=C/C)CC1 | 75 ± 2 | +26 ± 1 | [1,3] shift of a group |
| CC/N=C1\C=CCC1 | 84 ± 1 | -1 ± 1 | [1,5] hydrogen shift |
| C=CCC=C=NCC | 100 ± 1 | +29 ± 1 |  |

---

C=NCC(=S)Cl.F/C=C1\CC=N1

| product | barrier (kcal/mol) | reaction energy (kcal/mol) | kind |
|---|---|---|---|
| C=NC[C@]1(Cl)S[C@@H]2CC(=N2)[C@@H]1F | 20 ± 1 | -1 ± 1 | [4+2] cycloaddition |
| C=N/C=C(\Cl)SC1(CF)CC=N1 | 30 ± 1 | -26 ± 1 | addition |
| FCC1(C/N=C/C(=S)Cl)CC=N1 | 32 ± 1 | -34 ± 1 | addition |

---

COC1(O)CCC(C)=C=C1S

| product | barrier (kcal/mol) | reaction energy (kcal/mol) | kind |
|---|---|---|---|
| COC(=O)CCC(C)C#CS | 36 ± 1 | -28 ± 1 |  |
| CC1=C=C(S)C(=O)CC1.CO | 43 ± 1 | +8 ± 1 | loss of methanol |
| C=C.CC#C/C(S)=C(/O)OC | 51 ± 1 | +18 ± 1 | retro-[4+2] cycloaddition |

---

NCC(Cl)C(N)=O

| product | barrier (kcal/mol) | reaction energy (kcal/mol) | kind |
|---|---|---|---|
| NC(=O)C1C[NH2+]1.[Cl-] | 38 ± 1 | +32 ± 1 | loss of chloride |
| N=C(O)C(Cl)CN | 48 ± 1 | +12 ± 1 | [1,3] hydrogen shift |
| NC/C(Cl)=C(/N)O | 51 ± 1 | +18 ± 1 |  |
| N[C@]1(O)NC[C@@H]1Cl | 61 ± 1 | +27 ± 1 |  |
| NC[NH2+]/C([O-])=C\Cl | 74 ± 1 | +45 ± 1 | [1,3] shift of a group |
| N=C=O.NCCCl | 89 ± 1 | +17 ± 1 | loss of isocyanic acid |
| C=N.NC(=O)CCl | 101 ± 1 | +25 ± 1 |  |

---

C/C(O)=C/C(=S)CO

| product | barrier (kcal/mol) | reaction energy (kcal/mol) | kind |
|---|---|---|---|
| CC(=O)/C=C(\S)CO | 6 ± 1 | +3 ± 1 | [1,5] hydrogen shift |
| CC(=O)/C=C(/S)CO | 63 ± 1 | +4 ± 1 | [1,5] hydrogen shift |
| CC(=O)CC(=S)CO | 64 ± 1 | +3 ± 1 | [1,3] hydrogen shift |
| CC1(O)C=C(S)CO1 | 86 ± 1 | +3 ± 1 |  |

---

COC(S)(NOC=N)N(C)C

| product | barrier (kcal/mol) | reaction energy (kcal/mol) | kind |
|---|---|---|---|
| CO/C(=N/OC=N)N(C)C.S | 25 ± 1 | +1 ± 1 | loss of hydrogen sulfide |
| COC([S-])(NOC=N)[NH+](C)C | 29 ± 1 | +9 ± 1 | [1,3] hydrogen shift |
| CO[C@]1(N(C)C)NO[C@@H](N)S1 | 34 ± 1 | -10 ± 1 |  |
| COC(=S)N(C)C.N=CON | 34 ± 1 | -8 ± 1 |  |
| CN(C)C(=S)NOC=N.CO | 37 ± 1 | -2 ± 1 | loss of methanol |
| CN(C)/C(S)=N/OC=N.CO | 51 ± 1 | +1 ± 1 | loss of methanol |

---

CC1=COC(C(C)C)C1=O

| product | barrier (kcal/mol) | reaction energy (kcal/mol) | kind |
|---|---|---|---|
| C/C(C=O)=C1\OC1C(C)C | 49 ± 1 | +35 ± 1 | [1,5] shift of a group |
| Cc1coc(C(C)C)c1O | 76 ± 1 | +7 ± 1 | [1,3] hydrogen shift |

---

C=C1OC1N.Cc1c[nH]cn1

| product | barrier (kcal/mol) | reaction energy (kcal/mol) | kind |
|---|---|---|---|
| CC1=N[C@H]2C[C@@]3(O[C@@H]3N)[C@@H]1N2 | 29 ± 1 | -16 ± 1 | [4+2] cycloaddition |
| CC1(CC([O-])=C=[NH2+])CNC=N1 | 56 ± 1 | -4 ± 1 |  |
| CC1=NCN[C@H]1/C=C1/O[C@@H]1N | 62 ± 1 | +2 ± 1 | addition |